Calculated reactions and barriers (electronic energies, gas phase; reactants and products apart; machine-learned potential)

FC(F)[CH:4]1[CH2:1][O:2][O:3]1 → FC(F)[CH:4]=[O:3].[CH2:1]=[O:2] (retro-[2+2] cycloaddition): broken C1–C4, O2–O3; barrier 24.7 ± 2.1 kcal/mol; reaction energy -49.2 ± 0.5 kcal/mol

F[CH:3]([CH:2]1CO[O:1]1)[F:4] → F[C@@H:3]1[O:1]OC[C@H:2]1[F:4] (rearrangement): broken O1–C2, C3–F4; formed O1–C3, C2–F4; barrier 71.7 ± 0.5 kcal/mol; reaction energy -17.8 ± 0.5 kcal/mol

* * *

BrC#C[C:2]12CC[O+:3]1[BH2-:1]2 → BrC#C[CH:2]1CC[O:3][BH:1]1 (rearrangement): broken B1–H4, C2–O3; formed C2–H4; barrier 7.1 ± 0.6 kcal/mol; reaction energy -66.0 ± 0.6 kcal/mol

BrC#C[C:1]12[BH2-][O+:4]1[CH2:3][CH2:2]2 → BrC#C[C:1]([BH2-][O+:4]=[CH2:3])=[CH2:2] (rearrangement): broken C1–O4, C2–C3; barrier 25.4 ± 0.6 kcal/mol; reaction energy -5.9 ± 0.6 kcal/mol

BrC#C[C:2]12C[CH2:3][O+:4]1[BH2-:1]2 → BrC#C[C:2]1([O:4][BH2:1])C[CH2:3]1 (rearrangement): broken B1–C2, C3–O4; formed C2–C3; barrier 40.6 ± 0.6 kcal/mol; reaction energy -29.9 ± 0.6 kcal/mol

Br[C:4]#[C:3][C:2]12CC[O+:5]1[BH2-:1]2 → Br[C@:4]12[BH2-:1][C@@:2]13CC[O+:5]=[C:3]32 (rearrangement): broken B1–O5, C2–O5; formed B1–C4, C2–C4, C3–O5; barrier 74.3 ± 2.1 kcal/mol; reaction energy -9.2 ± 0.6 kcal/mol

* * *

CC(C)(C)[OH:1].NCO[C:2]#CO → CC(C)(C)[O:1][CH:2]([C]O)OCN (addition): broken O1–H3; formed O1–C2, H3–C2; barrier 51.3 ± 0.8 kcal/mol; reaction energy -5.8 ± 0.8 kcal/mol

CC(C)(C)[OH:1].NCOC#[C:2]O → CC(C)(C)[O:1][CH:2](O)[C]OCN (addition): broken O1–H3; formed O1–C2, H3–C2; barrier 52.3 ± 0.9 kcal/mol; reaction energy -9.9 ± 0.8 kcal/mol

* * *

CC1=C(N)[O:1][O:2]O1 → C/C(=[O+]/[O-:2])C(N)=[O:1] (ring opening): broken O1–O2; barrier 4.9 ± 0.5 kcal/mol; reaction energy -55.6 ± 0.5 kcal/mol